Lowest calculated barriers found (electronic energies, gas phase; products apart; closed-shell steps only; ±0.6 kcal/mol)

# C=C(C)C(S)OC(C)=O
* C=C(C)C=S.CC(=O)O, ΔE = 9.0 kcal/mol, barrier 28.5 kcal/mol
* CC(=O)OC/C(C)=C/S, ΔE = -0.5 kcal/mol, barrier 42.7 kcal/mol
* CC(=O)OC1SC1(C)C, ΔE = -3.7 kcal/mol, barrier 49.4 kcal/mol
* C=C1C[C@](C)(O)O[C@H]1S, ΔE = 7.5 kcal/mol, barrier 60.4 kcal/mol
* C=C1OC(S)C(C)(C)O1, ΔE = 12.4 kcal/mol, barrier 61.9 kcal/mol

* * *

# CC1(N)CCN(N)CN1
* CC1=NCN(N)CC1.N, ΔE = 11.4 kcal/mol, barrier 58.9 kcal/mol
* C=NC(C)(N)CCNN, ΔE = 17.0 kcal/mol, barrier 59.6 kcal/mol
* CC1(N)CC=NCN1.N, ΔE = -9.1 kcal/mol, barrier 74.4 kcal/mol
* C=C1CCN(N)CN1.N, ΔE = 16.8 kcal/mol, barrier 80.8 kcal/mol
* C=C(N)CCN(N)CN, ΔE = 15.6 kcal/mol, barrier 86.0 kcal/mol
* CC1(N)CCN=CN1.N, ΔE = -19.6 kcal/mol, barrier 91.5 kcal/mol
* C.NC1=NCN(N)CC1, ΔE = 6.8 kcal/mol, barrier 95.7 kcal/mol